Calculated reactions (electronic energies, gas phase; closed-shell steps only)

{"reactant": "COC(C)CCSC(C)C", "reactions_kcal_mol": [{"product": "C=CCCSC(C)C.CO", "barrier": 71.6, "error": 0.7, "type": "loss of methanol"}]}
{"reactant": "CN1CCCN=C1S", "reactions_kcal_mol": [{"product": "CN1CCCNC1=S", "barrier": 20.6, "error": 0.6, "type": "[1,3] hydrogen shift"}, {"product": "C[NH+]1CCCN=C1[S-]", "barrier": 35.7, "error": 0.6, "type": "[1,3] hydrogen shift"}, {"product": "C=C.C=N/C(S)=N/C", "barrier": 58.0, "error": 0.6, "type": "retro-[4+2] cycloaddition"}, {"product": "C=CCN/C(S)=N/C", "barrier": 83.8, "error": 0.6}]}
{"reactant": "C=C(Cl)C(=C=O)CC", "reactions_kcal_mol": [{"product": "CCC1=C(Cl)CC1=O", "barrier": 25.8, "error": 0.6, "type": "ring closure (ring of 4)"}, {"product": "C=C(Cl)C1(C=O)CC1", "barrier": 59.0, "error": 2.1}, {"product": "C/C(Cl)=C1\\CCC1=O", "barrier": 65.3, "error": 2.1}, {"product": "C/C(Cl)=C1/C(=O)C1C", "barrier": 66.5, "error": 0.6}, {"product": "CC[C@@]12C[C@]1(Cl)C2=O", "barrier": 69.2, "error": 0.6}]}
{"reactant": "C/N=C(/Cl)CC(F)Cl", "reactions_kcal_mol": [{"product": "C/N=C(Cl)\\C=C/F.Cl", "barrier": 62.5, "error": 0.6, "type": "loss of hydrogen chloride"}, {"product": "C/N=C(Cl)\\C=C\\F.Cl", "barrier": 64.1, "error": 0.6, "type": "loss of hydrogen chloride"}, {"product": "C/N=C(Cl)\\C=C\\Cl.F", "barrier": 67.1, "error": 0.6, "type": "loss of hydrogen fluoride"}, {"product": "C/N=C(\\F)Cl.C=CCl", "barrier": 79.0, "error": 0.6}, {"product": "C=NC(Cl)(Cl)CCF", "barrier": 80.7, "error": 0.6}, {"product": "C/N=C(/Cl)C(Cl)CF", "barrier": 89.2, "error": 0.6}, {"product": "ClC1=NCC(Cl)C1.F", "barrier": 91.8, "error": 2.1, "type": "loss of hydrogen fluoride"}]}